Lowest calculated barriers found (gas phase, electronic energies; relative to separate molecules)

Start: C=C/C=C/[SiH3].CC1(SS)CO1
- C=CC[C@@H]([SiH3])SS[C@@]1(C)CO1: barrier 37.1 ± 0.8 kcal/mol; reaction energy -19.3 ± 0.8 kcal/mol  (addition)
- CC1(SSCC/C=C/[SiH3])CO1: barrier 53.6 ± 0.8 kcal/mol; reaction energy -22.3 ± 0.8 kcal/mol  (addition)
- C[C@@]1(SS)O[C@@H]1C/C=C\C[SiH3]: barrier 54.7 ± 0.8 kcal/mol; reaction energy -23.7 ± 0.8 kcal/mol  (addition)
- C/C=C\[C@@H]([SiH3])[C@@H]1O[C@]1(C)SS: barrier 55.3 ± 0.8 kcal/mol; reaction energy -22.6 ± 0.8 kcal/mol  (addition)
- C[C@@]1(SS)O[C@H]1C/C=C\C[SiH3]: barrier 55.3 ± 0.8 kcal/mol; reaction energy -23.3 ± 0.8 kcal/mol  (addition)
- C/C=C\[C@@H]([SiH3])C[C@]1(SS)CO1: barrier 55.4 ± 2.1 kcal/mol; reaction energy -19.9 ± 0.8 kcal/mol  (addition)
- C[C@@]1(SS)CC[C@H](/C=C/[SiH3])O1: barrier 57.6 ± 0.8 kcal/mol; reaction energy -46.1 ± 0.8 kcal/mol